Lowest calculated barriers found (electronic energies, gas phase; reactants and products apart; closed-shell steps only; machine-learned potential)

product, barrier, reaction energy (kcal/mol)

NC1[NH+]=CC([O-])=C=C1Br
N/C=[NH+]\C=C(\[O-])C#CBr	23.7 ± 0.6	-4.9 ± 0.7  (ring opening)
[NH3+]C1N=CC([O-])=C=C1Br	32.4 ± 0.6	5.6 ± 0.6  ([1,3] hydrogen shift)
NC1N=CC(O)=C=C1Br	76.7 ± 0.9	-12.5 ± 0.7  ([1,4] hydrogen shift)

C=C1CSSN1.CS/C(P)=C\F
CS[C@H](P)[C@H](F)CC1=NSSC1	18.2 ± 0.9	-38.5 ± 0.8  (addition)
CSC(=P)[C@H](F)[C@@]1(C)CSSN1	21.3 ± 0.8	-31.3 ± 0.8  (addition)
CSC(P)(CF)CC1=NSSC1	29.6 ± 0.8	-35.5 ± 0.8  (addition)

CC#CC#CC(C)(F)OC
C=O.CC#CC=C=C(C)F	56.3 ± 0.7	23.1 ± 0.7  (loss of formaldehyde)
C=C(F)C#CC#CC.CO	76.7 ± 0.7	24.6 ± 0.7  (loss of methanol)

COCO[SiH](CO)CO
COCO[Si]1(CO)CO1.[H][H]	58.5 ± 0.7	18.8 ± 0.7  (loss of hydrogen)
COCO[Si](C)(O)CO	59.3 ± 0.6	-58.1 ± 0.6
COCOC[SiH](O)CO	59.9 ± 0.6	-4.8 ± 0.6
COCO[SiH](O)CCO	62.2 ± 0.6	-51.7 ± 0.6
C=[Si](CO)OCOC.O	74.6 ± 0.6	27.4 ± 0.6  (loss of water)
COC=O.OC[SiH2]CO	75.6 ± 0.6	28.4 ± 0.6
C=O.CO[SiH](CO)CO	84.0 ± 0.6	17.5 ± 0.6  (loss of formaldehyde)
C.O=CO[SiH](CO)CO	88.4 ± 2.1	-15.1 ± 0.6  (loss of methane)

C=C=C(SC)C(=C=O)C(=N)O
C=CC(SC)=C1C(=O)NC1=O	26.4 ± 0.8	-32.5 ± 0.8
C=S.CC#CC(=C=O)C(=N)O	44.1 ± 0.8	23.9 ± 0.8
C#C/C(SC)=C(\C=O)C(=N)O	45.7 ± 0.8	4.1 ± 0.8  ([1,5] hydrogen shift)
CSC1=CCN=C(O)C1=C=O	97.5 ± 0.9	-30.1 ± 0.8

COC(OBr)OOC#N
COC(=O)OBr.N=C=O	13.7 ± 2.1	-104.2 ± 0.6  (loss of isocyanic acid)

C1O[C@@H]2OC[C@H]1O2
O=CCCOC=O	62.7 ± 0.4	-14.2 ± 0.3
CC(=O)COC=O	68.7 ± 0.3	-19.0 ± 0.3

C[C@H]1COCC[C@@H](F)[C@]12NO2
C[C@H]1COCC[C@@H](F)C(=O)N1	39.9 ± 2.2	-56.7 ± 0.8
CO[C@@]12N[C@@H]1COCC[C@H]2F	91.9 ± 2.1	-14.9 ± 0.8